Calculated reactions and barriers (electronic energies, gas phase; products apart; closed-shell steps only)

CS(=O)([CH2:1]SSC[C:3](C)=[O:4])=[O:2] → CS1(=O)=[CH:1]SSC[C:3](C)([OH:4])[O:2]1 (rearrangement): broken C1–H5; formed O2–C3, O4–H5; energy change +156 ± 3 kJ/mol, barrier 191 ± 3 kJ/mol

CC(=O)CSS[CH2:1]S(C)(=O)=[O:2] → CC(=O)CSS[CH:1]=S(C)(=O)[OH:2] ([1,3] hydrogen shift): broken C1–H3; formed O2–H3; energy change +148 ± 3 kJ/mol, barrier 248 ± 3 kJ/mol

CC([CH2:1]SSCS(C)(=O)=O)=[O:2] → C/C(=[CH:1]\SSCS(C)(=O)=O)[OH:2] ([1,3] hydrogen shift): broken C1–H3; formed O2–H3; energy change +40 ± 3 kJ/mol, barrier 279 ± 3 kJ/mol

CC(=O)CSSCS(=O)([CH3:1])=[O:2] → CC(=O)CSSCS(=O)(=[CH2:1])[OH:2] ([1,3] hydrogen shift): broken C1–H3; formed O2–H3; energy change +206 ± 3 kJ/mol, barrier 282 ± 3 kJ/mol

CC(=O)C[S:3][S:2][CH2:1]S(C)(=O)=O → CC(=O)C[SH:3].CS(=O)(=O)[CH:1]=[S:2] (fragmentation): broken C1–H4, S2–S3; formed S3–H4; energy change +149 ± 3 kJ/mol, barrier 306 ± 3 kJ/mol

CS(=O)(=O)CSSCC([CH3:1])=[O:2] → CS(=O)(=O)CSSCC(=[CH2:1])[OH:2] ([1,3] hydrogen shift): broken C1–H3; formed O2–H3; energy change +52 ± 3 kJ/mol, barrier 312 ± 3 kJ/mol

---

NC[S:1][S:2][CH2:3]C#[CH:4] → NC[S:1](=[S:2])[CH:4]=C=[CH2:3] ([2,3] sigmatropic shift): broken S2–C3; formed S1–C4; energy change +51 ± 2 kJ/mol, barrier 103 ± 2 kJ/mol

NCS[S:1][CH2:2]C#[CH:3] → NCS[S:1][CH:3]=C=[CH2:2] ([1,3] shift of a group): broken S1–C2; formed S1–C3; energy change -7 ± 2 kJ/mol, barrier 184 ± 3 kJ/mol

NC[S:1][S:2]C[C:3]#[CH:4] → NC[S:1]/[CH:4]=[C:3]1/C[S:2]1 (rearrangement): broken S1–S2; formed S1–C4, S2–C3; energy change -13 ± 2 kJ/mol, barrier 238 ± 9 kJ/mol

---

C[C@@H]1[C@H](C)[C@H:1]1C[NH2:2] → C[C@@H]1[C@H](C)[C-:1]1C[NH3+:2] ([1,3] hydrogen shift): broken C1–H3; formed N2–H3; energy change +304 ± 2 kJ/mol, barrier 309 ± 2 kJ/mol

C[C@H]1[C@@H:1]([CH3:2])[C@@H:3]1CN → CC([CH:1]=[CH2:2])[CH2:3]CN (rearrangement): broken C1–C3, C2–H4; formed C3–H4; energy change -19 ± 2 kJ/mol, barrier 337 ± 9 kJ/mol